[1,4] shift of a group, calculated (electronic energies, gas phase; closed-shell steps only; from a machine-learned potential)

barrier in kcal/mol
C[C@H]1CS[C@]1(N)CN>>C[C@H]1C[NH2+]C[C@@]1(N)[S-]  57.9 ± 0.6
CN=C=C(F)OC(C)(C)C>>C/N=C(\C)[C-](F)[O+]=C(C)C  71.5 ± 0.8
CC#CCOC([O-])(OC)OC>>C/[C-]=C(/COC(=O)OC)OC  26.0 ± 0.5
C=N/C(=C\OC)CCl>>C=[N+](C)/C(=C\[O-])CCl  54.8 ± 0.7
CO[N-]C1=CC[NH+]=C1>>CC1NCC=C1N=O  59.4 ± 2.1
O=C=C1CCCON=N1>>N#[N+]C1=C([O-])OCCC1  32.3 ± 0.8